Isomers by computed energy, kcal/mol (gas phase, electronic energies; best shapes found; machine-learned potential, ±0.4 kcal/mol)

CC(=O)Cl < O=CCCl < C=C(O)Cl < ClC1CO1
0.0, 15.8, 20.6, 36.7

C#C/C(C=O)=C/O < C#C/C(C=O)=C\O < C#CC1=COC1O
0.0, 4.5, 30.3

C#CC(=O)CCC(C)=O < C#CC1=CCC(C)(O)O1 < C#C/C(O)=C/CC(C)=O < C#CC1(O)CC=C(C)O1 < C#CC1(O)CCC(=C)O1 < C#CC(=O)C/C=C(/C)O < C=C1C(=O)C1CC(C)=O
0.0, 5.1, 6.9, 8.5, 9.8, 10.7, 18.5

CSC(=O)CN < COC(=S)CN < C[NH2+]CC(=O)[S-] < CS/C(O)=C\N < CSC1(O)CN1 < C[SH]1=[NH+]CC=1[O-]
0.0, 14.5, 16.2, 16.9, 30.6, 70.1

O[C@H]1CC=CO[C@H](O)C1 < O/C=C\C1OCCCO1 < C[C@H]1CO[C@H](/C=C\O)O1 < C=CCOC(O)/C=C\O
0.0, 5.0, 8.6, 16.5

CCC/C=C/C=O < CCC/C=C\C=O < C=CC(C)CC=O < C=CCCCC=O < C[C@@H]1C[C@H](C=O)C1 < O[C@H]1C[C@@H]2C[C@H]1C2 < O=CCC1CCC1 < O/C=C/C1CCC1
0.0, 2.5, 4.4, 4.8, 7.2, 7.6, 8.5, 16.4